Computed activation energies (gas phase, no zero-point energy; closed-shell steps only; machine-learned potential)

CC(/C=C/O)C(=C=S)CN

| product | barrier (kJ/mol) |
|---|---|
| C[C@@H]1[C@H]2[C@H](O)C(=S)[C@]21CN | 101 ± 3 |
| C/C=C/C(O)SC#CCN | 149 ± 3 |
| C/C=C/CO.NC=C=C=S | 236 ± 3 |

* * *

N#CCC/[O+]=C/CCO

| product | barrier (kJ/mol) |
|---|---|
| OCC1C[N+]#CCCO1 | 156 ± 3 |
| C=C.N#CCCOC=[OH+] | 162 ± 3 |
| C=C=[N+]=CCCO.C=O | 172 ± 3 |
| N#CCCOC1=[O+]CC1.[H][H] | 356 ± 3 |

* * *

CCC(=O)C(C)(C)C

| product | barrier (kJ/mol) |
|---|---|
| C[C@@H]1O[C@@H]1C(C)(C)C | 345 ± 8 |
| C=C(C)C.CCC=O | 351 ± 2 |
| CC(C)C.CC=C=O | 356 ± 1 |
| CC(C)C.O=C1CC1 | 443 ± 1 |

* * *

CCCC(C)=C=CSN

| product | barrier (kJ/mol) |
|---|---|
| CCC/C(C)=C/[CH-][S+]=N | 160 ± 3 |
| CCCC(C)=C=C=S.N | 228 ± 3 |
| CCCC(C)C1=CSN1 | 305 ± 3 |

* * *

C[C@@H]1C[C@@H](Cl)/C1=C\O

| product | barrier (kJ/mol) |
|---|---|
| CC1CC=C1C=O.Cl | 103 ± 2 |
| C[C@@H]1CC=C1[C@@H](O)Cl | 190 ± 2 |
| C[C@@H]1C[C@@H](Cl)[C@H]1C=O | 265 ± 2 |
| C[C@@H]1C[C@@H](Cl)[C@@H]1C=O | 269 ± 2 |

* * *

C=CSC(=O)OCC

| product | barrier (kJ/mol) |
|---|---|
| C=C.C=CSC(=O)O | 219 ± 2 |
| C#C.CCOC(O)=S | 282 ± 2 |

* * *

BC[C@@]1(Br)C[C@H]1C

| product | barrier (kJ/mol) |
|---|---|
| B[C@]1(Br)C[C@H](C)C1 | 184 ± 2 |
| B/C=C1\CC1C.Br | 221 ± 2 |

* * *

C=CO/C(C)=C\CC

| product | barrier (kJ/mol) |
|---|---|
| C#C.CCCC(C)=O | 250 ± 1 |
| C=C=CCC.CC=O | 265 ± 2 |